Addition: 6 computed examples (electronic energies, gas phase; relative to separate molecules; ±3 kJ/mol)

barrier in kJ/mol
- C#CC1CN1.CCO → C=C(OCC)C1CN1: 194
- Br.C#CCC1CN1 → C=C(Br)CC1CN1: 137
- N#CCC1CN1.[N-]=[N+]=N → [N-]=[N+]=NC(=N)CC1CN1: 102
- CC(=C=N)C#N.CSC(=S)Cl → CSC(Cl)SC(C)(C#N)C#N: 101
- C=NC=C=C=O.CSC=O → C=NC#CC(=O)OCSC: 159
- CC(C)=NO.CCC(=S)SN → CCC(SN)SC(C)(C)N=O: 164